[R]CC(=O)Cl with ethanol: calculated barriers for 5 substituents R (electronic energies, gas phase; reactants and products apart; closed-shell steps only; lowest routes found; ±3 kJ/mol)

R = isopropyl: CC(C)CC(=O)Cl.CCO → CC(C)CC(=O)C(C)O.Cl

R,barrier / kJ/mol,reaction energy / kJ/mol
isopropyl,194,-16
chloromethyl,202,-19
chloro,224,-23
cyanomethyl,230,-21
vinyl,222,-17